Lowest calculated barriers found (gas phase, no zero-point energy; closed-shell steps only; from a machine-learned potential, ±1.1 kcal/mol)

Reactant: COc1ccc([C@H]2CC[C@H]([SiH3])C2=O)cc1
Product: COC1=C[C@H]2O[C@H]3C(=C2C=C1)CC[C@@H]3[SiH3]
Barrier: 78.6 kcal/mol
Reaction energy: 42.0 kcal/mol